Calculated reactions, lowest barriers found (gas phase, electronic energies; reactants and products apart; closed-shell steps only; machine-learned potential)

product, barrier, reaction energy (eV)

**CC/C=C(\N)C(=O)/N=N\OO**
CC/C=C(\N)C(=O)OO.N#N	0.69 ± 0.03	-3.59 ± 0.03


**C=C1CPC1=S.CC1NN1CN**
CC1NN1C[NH2+]CC1=C([S-])PC1	0.63 ± 0.04	-0.42 ± 0.04


**C/C=C(/F)OC.C=NC(O)(O)Cl**
CO[C@@](F)(CN=C(O)O)[C@H](C)Cl	1.50 ± 0.04	-1.91 ± 0.04


**C=C=CC(=S)CC**
C#C/C=C(\S)CC	1.45 ± 0.02	0.13 ± 0.02
C#C/C=C(/S)CC	2.93 ± 0.02	0.20 ± 0.02


**C=C(O)N(CO)CCF**
C/C(O)=N\CCF.C=O	1.66 ± 0.03	0.29 ± 0.03
C=C=O.OCNCCF	1.76 ± 0.03	0.83 ± 0.03
CC(=O)N(CO)CCF	1.91 ± 0.03	-1.11 ± 0.03
C=C(O)NCCF.C=O	2.01 ± 0.03	0.80 ± 0.03
C/C(O)=N/CO.C=CF	2.40 ± 0.03	0.35 ± 0.03
C=CN(CO)C(=C)O.F	2.92 ± 0.03	0.57 ± 0.03


**CN1CC1(S)N=O**
C=NC/C(S)=N\O	1.09 ± 0.02	-1.23 ± 0.02
CN1CON=C1S	1.14 ± 0.02	-1.59 ± 0.02
CN1CC1([S-])[NH+]=O	1.21 ± 0.02	0.67 ± 0.02
CNCC(=S)N=O	1.38 ± 0.02	-0.34 ± 0.09
CN(C)C(=S)N=O	2.67 ± 0.02	-0.94 ± 0.02


**C=C1C(C)N1O.CCCB(C)N**
CCCB(C)N[C@@]1(C)[C@H](C)N1O	2.76 ± 0.04	-1.33 ± 0.04


**CC1(C(O)O)C=CC=C1**
CC1=CCC=C1.O=CO	1.58 ± 0.02	-0.02 ± 0.02
CC1=CC=CC1C(O)O	1.61 ± 0.02	-0.11 ± 0.02
CC1C=CC=C1C(O)O	1.92 ± 0.02	-0.02 ± 0.02
CC1(C=O)C=CC=C1.O	2.12 ± 0.02	0.39 ± 0.02
C[C@@]12CC=C[C@@H]1O[C@@H]2O	2.62 ± 0.02	0.37 ± 0.02
C[C@@]12C=CC[C@@H]1O[C@H]2O	3.15 ± 0.02	0.36 ± 0.02


**C=C(F)C1(O)CC1**
OC1=C(F)CCC1	2.26 ± 0.09	-1.07 ± 0.02
C=C/C(O)=C(\C)F	2.65 ± 0.09	-0.61 ± 0.02
C=C1CCC1=O.F	2.80 ± 0.02	-0.20 ± 0.02
C=C(F)C(=O)CC	2.99 ± 0.02	-0.95 ± 0.02
C#CC1(O)CC1.F	3.04 ± 0.02	1.22 ± 0.02
CC1(F)OC12CC2	3.10 ± 0.02	0.50 ± 0.02
C=C=C(O)CCF	3.55 ± 0.03	0.25 ± 0.02
C=C(F)C1=CC1.O	3.61 ± 0.02	1.51 ± 0.02
O=C1CCCC1F	4.00 ± 0.09	-1.46 ± 0.02


**CO[C@@]1(O)N[C@H](Cl)O1**
COC(=O)NC=O.Cl	0.48 ± 0.03	-1.14 ± 0.02
COC(=O)O.N=CCl	1.68 ± 0.02	-0.64 ± 0.02
COC(=O)OC(N)Cl	1.69 ± 0.02	-1.15 ± 0.02
CO.O=C1NC(Cl)O1	1.96 ± 0.02	0.07 ± 0.02


**NNC(N)(O)CO**
N.NNC(=O)CO	1.80 ± 0.02	-0.11 ± 0.02
N/N=C(/N)CO.O	2.15 ± 0.02	0.33 ± 0.02
N.N/N=C(/O)CO	2.18 ± 0.02	0.44 ± 0.02
N.N/N=C(\O)CO	2.54 ± 0.02	0.23 ± 0.02


**NCC1(O)CS1.O=CC(=O)Cl**
O=C[C@@](O)(Cl)NC[C@@]1(O)CS1	1.46 ± 0.03	-0.52 ± 0.03
NC[C@@]1(O[C@H](O)C(=O)Cl)CS1	1.67 ± 0.03	-0.54 ± 0.03